Isomers, calculated energies in kcal/mol (gas phase, no zero-point energy; best shapes found; from a machine-learned potential, ±0.6 kcal/mol)

isomer,energy
FC1CCNC1,0.0
C=NCCCF,13.7
[CH]NCCCF,49.7

isomer,energy
C=C(/C=C/OC)NC(=S)Br,0.0
COC1C=C(NC(=S)Br)C1,7.9
COC1C=C(/N=C(/S)Br)C1,18.7
COC(C)C=C=NC(=S)Br,19.3

isomer,energy
CC1=C(Cl)C(=O)CC1,0.0
C=C1CCC(O)=C1Cl,12.1
CC1=CCC(O)=C1Cl,12.8
CC1=C(Cl)C(O)=CC1,12.9
CC1C=CC(O)=C1Cl,15.0

isomer,energy
CC1=CCC[C@](C)(O)[C@@H]1C,0.0
C[C@H]1[C@]2(C)CCC[C@@]1(C)O2,8.2
CC/C=C(/C)C(C)C(C)=O,8.5
CC/C(C)=C\CCC(C)=O,8.9
C=C(O)C(C)/C(C)=C\CC,20.2